Computed reactions and their energies (electronic energies, gas phase; products apart; from a machine-learned potential)

C=N/C(C)=N/C(C)(N)Cl

| product | reaction energy (kJ/mol) | kind |
|---|---|---|
| C=N/C(C)=N/C(C)=N.Cl | 33 ± 3 | loss of hydrogen chloride |
| CC1=NCN1C(C)(N)Cl | 10 ± 3 | ring closure (ring of 4) |
| C.C=NC(=C)/N=C(\N)Cl | 58 ± 3 | loss of methane |

---

ClC1O[SiH2]1

| product | reaction energy (kJ/mol) | kind |
|---|---|---|
| O=C[SiH2]Cl | -118 ± 1 |  |
| O=[SiH]CCl | -80 ± 1 |  |
| C1=[SiH]O1.Cl | 173 ± 1 | loss of hydrogen chloride |
| O=C([SiH3])Cl | -32 ± 1 |  |
| ClC1[OH+][SiH-]1 | 127 ± 1 | [1,2] hydrogen shift |
| O=C=[SiH]Cl.[H][H] | 30 ± 1 | loss of hydrogen |

---

C=CCC[SiH](C)F

| product | reaction energy (kJ/mol) | kind |
|---|---|---|
| C[Si]1(F)CCCC1 | -103 ± 2 |  |
| C[C@@H]1CC[Si@@]1(C)F | -27 ± 2 |  |
| C[C@@H]1CC[Si@@H](F)C1 | -56 ± 2 |  |
| C=CC.C=[Si](C)F | 189 ± 2 | loss of propene |
| C[Si]1(F)C=CCC1.[H][H] | 33 ± 2 | loss of hydrogen |
| CC/C=C\[SiH](C)F | -6 ± 2 |  |
| C.F[SiH]1C=CCC1 | 17 ± 2 | loss of methane |

---

CCN(N)C1=CC1

| product | reaction energy (kJ/mol) | kind |
|---|---|---|
| C=C.NN=C1CC1 | 14 ± 2 | loss of ethylene |
| CC[N+](=N)[C-]1CC1 | 1 ± 2 | [1,4] hydrogen shift |
| C/C=N\C1=CC1.N | -31 ± 2 | loss of ammonia |

---

C#CC(O)(C=C)NC

| product | reaction energy (kJ/mol) | kind |
|---|---|---|
| C#CC(=O)C=C.CN | 32 ± 2 | loss of methylamine |
| C#C/C(C=C)=N\C.O | 9 ± 2 | loss of water |
| C#C.C=CC(=O)NC | -27 ± 2 | loss of acetylene |
| C#C/C(O)=C/C.C=N | 49 ± 2 |  |
| C=CC1(NC)OC1=C | -19 ± 2 |  |
| C#C/C(O)=N\C.C=C | 36 ± 2 | loss of ethylene |

---

C=C1CC2=C1SNC(F)=C2O

| product | reaction energy (kJ/mol) | kind |
|---|---|---|
| C=C1C/C(=C(\O)C(=N)F)C1=S | -77 ± 3 | ring opening |
| C=C=C1SNC(F)=C(O)C1=C | -12 ± 3 | ring opening |
| C=C1CC2=C(O)C(F)=NSC12 | -70 ± 3 | [1,5] hydrogen shift |